[R]c1ccccn1 with methoxide (hydrogen transfer between molecules): computed barriers against R (gas phase, electronic energies; relative to the pair in contact; products in contact; lowest routes found; from a machine-learned potential)

R = 4-cyanophenyl: C[O-].N#Cc1ccc(-c2ccccn2)cc1 → CO.N#Cc1ccc(-c2c[c-]ccn2)cc1

R,barrier / kJ/mol,reaction energy / kJ/mol
fluoro,15 ± 3,+12 ± 3
4-methylphenyl,18 ± 4,+15 ± 4
cyanomethyl,41 ± 3,+37 ± 3
vinyl,34 ± 3,+32 ± 3
isopropyl,42 ± 3,+39 ± 3
H,23 ± 2,+21 ± 2
methylthio,18 ± 3,+14 ± 3
propynyl,17 ± 3,+15 ± 3
trifluoromethyl,12 ± 4,+7 ± 4
allyl,38 ± 3,+36 ± 3
4-cyanophenyl,13 ± 5,+8 ± 5